Loss of fluoromethane: 6 computed examples (gas phase, no zero-point energy; products apart; closed-shell steps only; ±2 kJ/mol)

reaction energy in kJ/mol
CO[C@@](F)(Cl)[C@@H](C)PC → CF.CPC(C)C(=O)Cl: 22
CCC(F)(F)OC → CCC(=O)F.CF: 34
CC(=N)N(C)CF → C=NC(C)=N.CF: 111
CCC(F)(F)CCl → C=C(F)CCl.CF: 159
CCC(F)(F)OC → C=C(F)OC.CF: 180
CCO/C(CN)=C(\N)CF → CCOC(=C=N)CN.CF: 152